Isomers by computed energy, kcal/mol (gas phase, electronic energies; best shapes found; ±0.6 kcal/mol)

isomer,energy
CC1(C)CCCC1(Br)C(=S)S,0.0
CC1(C)CC[C@@H](Br)[C@]12S[C@@H]2S,4.2
C=C(C)CCCC(Br)=C(S)S,21.8
C=CCC(C)(C)C(Br)=C(S)S,29.6

isomer,energy
CN(C)c1ccc(Cl)[nH]1,0.0
CN(C)C1=NC(Cl)C=C1,2.6
CN(C)C1C=CC(Cl)=N1,10.9
C[NH+](C)c1ccc(Cl)[n-]1,23.3

isomer,energy
Oc1ccc(-c2ccncc2)[nH]1,0.0
[O-]C1=CC=C(c2ccncc2)[NH2+]1,26.3
[OH2+]c1ccc(-c2ccncc2)[n-]1,61.3

isomer,energy
NC(=O)C(=O)S/N=C(/O)Cl,0.0
NN1SC(=O)C(=O)C1(O)Cl,42.0
NNSC(=O)C(=O)C(=O)Cl,44.4
N=NSC(=O)/C(O)=C(/O)Cl,56.4

isomer,energy
N#Cc1ccc[nH]1,0.0
N#CC1=NCC=C1,18.4
N#CC1C=CC=N1,21.6
N=C=C1C=CC=N1,34.7
[C-]#[N+]C1[C]NC=C1,80.8

isomer,energy
CN(C)c1ccc(C#N)[nH]1,0.0
CN(C)C1=NC(C#N)C=C1,10.0
CN1C[C@@]12C=C[C@@H](C#N)N2,36.9

isomer,energy
O=C(F)CCOC(O)=S,0.0
O=C(S)C1(F)CCOO1,69.2
OC(=S)C1(F)CCOO1,73.7

isomer,energy
CC1(F)CC=C(O)C1=S,0.0
CC1(F)CCC(=O)C1=S,4.0
C=C(F)CCC(=O)C=S,23.2
C=CC(C)(F)C(=S)C=O,26.9

isomer,energy
BrCc1ncno1,0.0
N=CN1C(=O)C1Br,20.4
Br/C=C1\N=CNO1,33.1
Br/C=C1\N[C]NO1,49.5

isomer,energy
COCc1ccc(Br)[nH]1,0.0
CO/C=C1/C=CC(Br)N1,10.4
COCC1C=CC(Br)=N1,12.0
COCC1=NC(Br)C=C1,13.4